Calculated reactions (electronic energies, gas phase; products apart, ions in contact; ±0.5 kcal/mol)

reactant: N#CCC([O-:1])[CH2:2]N
product: N#CCC([OH:1])[CH-:2]N
bonds: broken C2–H3; formed O1–H3
reaction energy: 34.9 kcal/mol
barrier: 48.6 kcal/mol

reactant: N#[C:4][CH2:3][CH:1]([O-])[CH2:2]N
product: N#[C:4][CH2:2]N.[O-][CH:1]=[CH2:3]
bonds: broken C1–C2, C3–C4; formed C2–C4
reaction energy: 4.1 kcal/mol
barrier: 55.8 kcal/mol

reactant: N#[C:3][CH2:2]C([O-])C[NH2:1]
product: N#[C-:3].[O-]C1C[NH2+:1][CH2:2]1
bonds: broken C2–C3; formed N1–C2
reaction energy: 37.6 kcal/mol
barrier: 74.5 kcal/mol

reactant: C=[C:1]1C(O)=C[CH:2]1Cl
product: C=[C:1]=C(O)/C=[CH:2]/Cl
bonds: broken C1–C2
reaction energy: 11.6 kcal/mol
barrier: 38.9 kcal/mol

reactant: C=C1[C:1](O)=C[CH:2]1[Cl:3]
product: C=C1[C:1](O)([Cl:3])C=[CH:2]1
bonds: broken C2–Cl3; formed C1–Cl3
reaction energy: 4.2 kcal/mol
barrier: 44.7 kcal/mol

reactant: OC1=C[CH:2]([Cl:3])C1=[CH2:1]
product: OC1=C([CH2:1][Cl:3])[CH:2]=C1
bonds: broken C2–Cl3; formed C1–Cl3
reaction energy: 36.4 kcal/mol
barrier: 54.0 kcal/mol

reactant: ClC1[C:2](=[CH2:1])C([OH:3])=[CH:4]1
product: Cl[C@H]1[C@@:2]2([CH3:1])C(=[O:3])[C@H:4]12
bonds: broken O3–H5; formed C1–H5, C2–C4
reaction energy: 10.2 kcal/mol
barrier: 64.1 kcal/mol

reactant: C=[C:1]1C(Cl)C=[C:2]1[OH:3]
product: C=[CH:1]C(Cl)C=[C:2]=[O:3]
bonds: broken C1–C2, O3–H4; formed C1–H4
reaction energy: -8.3 kcal/mol
barrier: 79.3 kcal/mol

reactant: CCC1(F)CCC(=[C:1]=S)C1=[S:2]
product: CCC1(F)CCC2=C1[S:2][C:1]2=S
bonds: formed C1–S2
reaction energy: 11.2 kcal/mol
barrier: 16.7 kcal/mol

reactant: CC[C:1]1([F:2])C(=S)C(=C=S)C[CH2:3]1
product: CC[C:1]1=[CH:3]CC(=C=S)C1=S.[FH:2]
bonds: broken C1–F2, C3–H4; formed F2–H4
reaction energy: 5.5 kcal/mol
barrier: 57.2 kcal/mol

reactant: FC1(C[CH3:1])CCC(=[C:2]=S)C1=[S:3]
product: FC12CCC([CH:2]=S)=C1[S:3][CH2:1]C2
bonds: broken C1–H4; formed C1–S3, C2–H4
reaction energy: -18.4 kcal/mol
barrier: 79.5 kcal/mol

reactant: CCC1(F)C[CH2:1]C(=[C:2]=S)[C:3]1=[S:4]
product: CC[C@]1(F)C[CH:1]=C2[C:2](=S)[S:4][C@@H:3]21
bonds: broken C1–H5; formed C2–S4, C3–H5
reaction energy: 3.0 kcal/mol
barrier: 82.8 kcal/mol